Calculated reactions (gas phase, no zero-point energy; relative to separate molecules; closed-shell steps only; ±0.6 kcal/mol)

reactant: C(/C=[CH:1]/C1CC1)#[N:2].N[NH2:3]
product: N[NH:3][CH:1](C=C=[NH:2])C1CC1
bonds: broken N3–H4; formed C1–N3, N2–H4
barrier: 44 kcal/mol

reactant: N#C/[CH:2]=[CH:1]/C1CC1.N[NH2:3]
product: N#C[CH:2]([CH2:1]C1CC1)[NH:3]N
bonds: broken N3–H4; formed C1–H4, C2–N3
barrier: 54 kcal/mol

* * *

reactant: CC(C)[C:1](C(=O)Cl)([CH3:2])[Cl:3]
product: CC(C)[C:1](C(=O)Cl)=[CH2:2].[ClH:3]
bonds: broken C1–Cl3, C2–H4; formed Cl3–H4
barrier: 57 kcal/mol

reactant: C[CH:1](C)[C:2](C)(C(=O)Cl)[Cl:3]
product: C[C:1](C)=[C:2](C)C(=O)Cl.[ClH:3]
bonds: broken C1–H4, C2–Cl3; formed Cl3–H4
barrier: 61 kcal/mol

reactant: C[CH:1]([CH3:2])[C:3](C)(Cl)C(Cl)=[O:4]
product: C/[C:3](Cl)=C(\Cl)[OH:4].C[CH:1]=[CH2:2]
bonds: broken C1–C3, C2–H5; formed O4–H5
barrier: 63 kcal/mol

reactant: C[CH:2]([CH3:1])[C:3](C)(C(=O)Cl)[Cl:4]
product: C[CH:2]([C:3](C)(C(=O)Cl)[CH3:1])[Cl:4]
bonds: broken C1–C2, C3–Cl4; formed C1–C3, C2–Cl4
barrier: 72 kcal/mol

reactant: CC(C)[C:1](Cl)([CH3:2])[C:3](Cl)=[O:4]
product: CC(C)[C:1](Cl)=[CH2:2].Cl[C:3][OH:4]
bonds: broken C1–C3, C2–H5; formed O4–H5
barrier: 84 kcal/mol

reactant: CC(C(C)(Cl)[C:2](=O)[Cl:3])[CH3:1]
product: C[C@H]([C@@](C)(Cl)[CH:2]=O)[CH2:1][Cl:3]
bonds: broken C1–H4, C2–Cl3; formed C1–Cl3, C2–H4
barrier: 90 kcal/mol